Computed reactant, transition state and product (electronic energies, gas phase; from a machine-learned potential, ±0.6 kcal/mol)

CB(C)C1(N=S)NOCCS1 → CB(C)OCCSC12N=S1N2

Start (Å)
C 0.50 1.28 -1.69
B -0.53 0.95 -0.57
C -1.33 2.07 0.15
C -0.87 -0.59 -0.12
N -2.19 -0.77 -0.65
S -3.37 -1.16 0.32
N -0.76 -0.66 1.32
O 0.59 -0.39 1.69
C 1.47 -1.46 1.34
C 1.65 -1.60 -0.15
S 0.07 -1.91 -0.99
H 0.65 0.48 -2.41
H 1.46 1.44 -1.19
H 0.27 2.21 -2.20
H -0.65 2.86 0.49
H -1.93 1.74 0.99
H -1.98 2.55 -0.58
H -1.00 -1.60 1.66
H 1.09 -2.39 1.77
H 2.41 -1.20 1.82
H 2.12 -0.71 -0.57
H 2.28 -2.46 -0.37

Saddle point (Å), 18.8 kcal/mol above the start
C 0.82 1.21 -1.21
B -0.25 0.74 -0.11
C -1.15 1.91 0.48
C -1.13 -0.69 -0.34
N -2.41 -0.72 -0.91
S -3.38 -1.23 0.24
N -1.28 -0.87 1.14
O 0.35 -0.07 1.16
C 1.39 -1.04 0.96
C 1.46 -1.62 -0.44
S -0.17 -2.00 -1.14
H 0.93 0.54 -2.06
H 1.81 1.36 -0.77
H 0.51 2.18 -1.61
H -0.51 2.71 0.87
H -1.82 1.60 1.28
H -1.75 2.35 -0.31
H -1.00 -1.81 1.42
H 1.23 -1.82 1.71
H 2.33 -0.54 1.20
H 1.99 -0.95 -1.11
H 1.99 -2.57 -0.41

Product (Å), -73.0 kcal/mol from the start
C 0.82 1.77 -0.96
B 0.43 1.18 0.45
C -0.60 1.92 1.38
C -1.47 -1.77 -0.04
N -1.60 -0.57 -0.55
S -3.31 -0.65 -0.30
N -2.73 -2.14 0.43
O 0.99 0.05 0.97
C 1.88 -0.77 0.26
C 1.14 -1.69 -0.70
S -0.06 -2.76 0.13
H 0.09 1.42 -1.68
H 1.81 1.49 -1.33
H 0.76 2.86 -0.96
H -0.11 2.74 1.90
H -1.03 1.26 2.13
H -1.41 2.36 0.80
H -3.12 -3.01 0.11
H 2.42 -1.36 0.99
H 2.60 -0.18 -0.31
H 0.60 -1.12 -1.46
H 1.85 -2.36 -1.20

Bond lengths, start to saddle to product (Å; atoms in order): B2–C4 1.64, 1.70, 3.54; N7–O8 1.43, 1.81, 4.35; B2–O8 2.85, 1.62, 1.37; C4–S6 2.60, 2.38, 2.16; S6–N7 2.83, 2.32, 1.75


C=C(N)SN(C)C#CO → CN=C=C(O)CC(N)=S ([3,3] sigmatropic shift)

Start (Å)
C 0.55 -0.88 -2.82
C 0.20 -0.21 -1.71
N -1.10 0.13 -1.35
S 1.49 0.44 -0.69
N 0.75 0.72 0.80
C 0.13 2.03 1.03
C 0.28 -0.33 1.51
C -0.14 -1.27 2.13
O -0.65 -2.30 2.78
H -0.19 -1.21 -3.53
H 1.59 -1.07 -3.03
H -1.28 0.02 -0.37
H -1.79 -0.39 -1.88
H 0.79 2.80 0.62
H -0.85 2.12 0.57
H 0.04 2.17 2.11
H -0.03 -2.56 3.47

Saddle point (Å), 12.6 kcal/mol above the start
C 0.20 -1.26 -1.39
C 0.18 0.11 -1.50
N -0.96 0.81 -1.86
S 1.49 0.93 -0.76
N 0.86 0.75 1.00
C 0.04 1.90 1.42
C 0.39 -0.45 1.29
C -0.01 -1.53 0.77
O -0.17 -2.84 0.95
H -0.65 -1.85 -1.71
H 1.15 -1.76 -1.32
H -1.00 1.76 -1.54
H -1.83 0.31 -1.74
H 0.56 2.81 1.15
H -0.94 1.88 0.94
H -0.09 1.85 2.50
H 0.57 -3.19 1.44

Product (Å), -45.1 kcal/mol from the start
C 0.41 -1.20 -1.32
C 0.53 0.23 -1.78
N -0.65 0.82 -2.06
S 1.97 1.01 -1.89
N 0.65 0.54 1.84
C -0.33 1.55 2.24
C 0.34 -0.32 1.02
C 0.18 -1.31 0.16
O -0.24 -2.57 0.53
H -0.43 -1.69 -1.82
H 1.32 -1.73 -1.58
H -0.66 1.79 -2.33
H -1.52 0.33 -1.93
H 0.06 2.53 1.96
H -1.31 1.40 1.78
H -0.43 1.52 3.32
H -0.10 -2.69 1.47

Bond lengths, start to saddle to product (Å; atoms in order): S4–N5 1.69, 1.88, 3.99; C1–C8 5.01, 2.18, 1.50


CNN(C)C(N)F → CNN(C)C=N.F (loss of hydrogen fluoride)

Start (Å)
C 1.83 0.38 -1.00
N 0.94 -0.25 -0.05
N -0.37 0.29 -0.14
C -0.53 1.53 0.61
C -1.34 -0.69 0.21
N -1.19 -1.85 -0.55
F -1.24 -0.98 1.61
H 1.49 0.15 -2.00
H 2.83 -0.05 -0.86
H 1.90 1.46 -0.89
H 1.28 -0.13 0.90
H -0.32 1.40 1.68
H 0.14 2.28 0.20
H -1.55 1.89 0.50
H -2.33 -0.26 0.11
H -0.22 -2.15 -0.51
H -1.79 -2.58 -0.21

Saddle point (Å), 27.4 kcal/mol above the start
C 1.91 0.43 -0.93
N 1.06 -0.28 0.02
N -0.24 0.24 0.06
C -0.46 1.57 0.61
C -1.24 -0.59 -0.13
N -1.09 -1.84 -0.56
F -2.50 -1.60 1.43
H 1.50 0.31 -1.93
H 2.90 -0.03 -0.90
H 2.02 1.50 -0.72
H 1.44 -0.23 0.96
H -0.07 1.62 1.62
H 0.02 2.33 -0.01
H -1.53 1.76 0.64
H -2.24 -0.22 -0.00
H -0.15 -2.19 -0.50
H -1.82 -2.35 -0.03

Product (Å), -1.6 kcal/mol from the start
C 1.93 0.48 -1.12
N 1.15 -0.12 -0.05
N -0.15 0.42 0.03
C -0.29 1.72 0.64
C -1.16 -0.50 0.16
N -1.07 -1.77 0.04
F -3.27 -3.09 0.42
H 1.45 0.27 -2.07
H 2.92 0.03 -1.11
H 2.05 1.57 -1.03
H 1.61 -0.00 0.84
H 0.07 1.72 1.68
H 0.28 2.46 0.07
H -1.33 2.01 0.63
H -2.12 -0.05 0.36
H -0.11 -2.04 -0.14
H -2.43 -2.66 0.26

Changing bonds at start, saddle and product (Å; atoms numbered as listed): C5–F7 1.44, 2.25, 3.35; N6–H17 1.01, 1.03, 1.64; F7–H17 2.49, 1.78, 0.96